Isomers, calculated energies in kcal/mol (electronic energies, gas phase; best shapes found; ±0.6 kcal/mol)

isomer,energy
C[SiH2]OC(N)C=C(O)O,0
C[SiH2]C(CC(=O)O)ON,50
C[SiH2]C(C=C(O)O)ON,69

isomer,energy
CC1(C)CCC(=O)C1F,0
C/C=C(/C)CCC(=O)F,0
CC(C)(CF)CC=C=O,20
C=CC(C)(C)C(F)C=O,24
C=C(C)CC/C(O)=C/F,27
C=C(C)CC/C(O)=C\F,32
CCC(C)(C)C(F)=C=O,33

isomer,energy
CC1(CO)COCO1,0
C=C(CO)OCOC,19
COCOC1(C)CO1,27

isomer,energy
CC(=O)OCP(=O)(O)O,0
CC1(O)OCP(=O)(O)O1,14
CC(=O)OCP(=O)([O-])[OH2+],28
C=C1OCP(O)(O)(O)O1,31
CC(=O)OP1(O)(O)CO1,38
CC1(O)OC=P(O)(O)O1,63